[1,3] hydrogen shift: 15 computed examples (gas phase, electronic energies; closed-shell steps only; machine-learned potential)

barrier, reaction energy in kcal/mol
CS(=O)(=O)C(C=O)CC(F)F → CS(=O)(=O)/C(=C\O)CC(F)F: 52.5 ± 0.8, -0.9 ± 0.8
Cc1c[nH]c(N)c1F → Cc1c[n-]c([NH3+])c1F: 54.6 ± 0.6, 37.4 ± 0.6
O=CC(C[SiH3])C(=O)O → O=C(O)/C(=C/O)C[SiH3]: 65.5 ± 0.6, -1.0 ± 0.6
CC(=O)CC(C=O)CCCO → C=C(O)CC(C=O)CCCO: 68.8 ± 0.5, 11.6 ± 0.4
O=C=C1CP1 → O=CC1=PC1: 69.9 ± 2.0, 4.3 ± 0.3
CC(=O)CCC(C=O)CC(C)=O → CC(=O)CC(C=O)C/C=C(/C)O: 71.3 ± 0.5, 6.2 ± 0.5
CCCC(C=O)OC(F)(F)F → CCC/C(=C\O)OC(F)(F)F: 71.5 ± 0.8, 9.3 ± 0.8
C[C@@H](CN)O[C@H](C)P → C[C-](C[NH3+])OC(C)P: 71.8 ± 0.6, 65.5 ± 0.6
CC(=O)NC(C=O)CCl → C=C(O)NC(C=O)CCl: 72.4 ± 0.6, 26.6 ± 0.6
C=CCCC(C=O)C(C)(C)C → C=CCC/C(=C/O)C(C)(C)C: 74.1 ± 0.4, 10.4 ± 0.4
CC[C@H](C=O)C[C@@H]1CO1 → CC/C(=C\O)CC1CO1: 74.2 ± 0.4, 8.5 ± 0.4
O=C(CC1CC1)OO → OO/C(O)=C\C1CC1: 77.1 ± 0.3, 28.3 ± 0.3
CCC(=O)OO → C/C=C(/O)OO: 77.5 ± 0.2, 28.3 ± 0.2
O=C(O)CCC(=O)OO → O=C(O)C/C=C(/O)OO: 77.6 ± 0.4, 24.7 ± 0.4
C=C(C)N/N=C(/C)C(=C)C → C=C([CH2-])[NH2+]/N=C(/C)C(=C)C: 80.9 ± 0.7, 64.3 ± 0.7